Loss of hydrogen: 10 computed examples (gas phase, electronic energies; products apart; closed-shell steps only)

(barrier, reaction energy; kcal/mol)
CNC(N)N>>CN=C(N)N.[H][H]  72.2 ± 0.3  14.9 ± 0.4
CN(S)C([SiH3])[SiH3]>>CN1S[SiH2]C1[SiH3].[H][H]  56.8 ± 0.4  10.4 ± 0.4
C/N=C(\N)S>>C=NC(=N)S.[H][H]  63.6 ± 0.4  37.0 ± 0.3
CC/N=C(/C)[SiH3]>>C/C=N/C(C)=[SiH2].[H][H]  64.4 ± 0.4  48.2 ± 0.4
CC(C)/C=N/CN>>CC(C)/C=N/C=N.[H][H]  106.3 ± 0.5  26.8 ± 0.5
CB(N)CC/C(N)=C/S>>CB(N)CCC(=N)C=S.[H][H]  65.9 ± 0.6  34.9 ± 0.6
CN(CO)OCCN>>CN(C=O)OCCN.[H][H]  102.7 ± 0.6  15.4 ± 0.6
CC(C)=CC1=NCOC1>>CC(C)=Cc1cocn1.[H][H]  54.8 ± 0.6  14.5 ± 0.6
O/C=[NH+]/[SiH2-]>>OC1=[SiH]N1.[H][H]  45.2 ± 0.3  27.1 ± 0.3
[BH3-][N+]#CCc1ccccc1>>BN=C=Cc1ccccc1.[H][H]  46.6 ± 0.7  17.2 ± 0.7